Isomers, calculated energies in kcal/mol (electronic energies, gas phase; best shapes found)

C=C1CC(C)=CC12CC2  0
C#CC1(C=C(C)C)CC1  32 ± 1
C=C(C)C1C(=C)C12CC2  44 ± 1

CSc1ccncn1  0
CSC1=C=CNC=N1  55 ± 1
C=[S+]C1=NC[N-]C=C1  74 ± 2
CSC1=N[C]N=CC1  74 ± 1

CC1=CC=CC1  0
C=C1CC=C1C  26 ± 1
C[C@@]12C=C[C@@H]1C2  48 ± 1

CCC(=O)C(F)S  0
CCC(=S)C(O)F  1 ± 1
CC[C@@]1(S)O[C@@H]1F  18 ± 1